[1,3] shift of a group, calculated (gas phase, no zero-point energy; closed-shell steps only)

(reaction energy, barrier; kcal/mol)
C=C(C)C1(S)OCCO1>>CC(CS)=C1OCCO1  -1.7 ± 0.6  37.1 ± 0.7
C=C/C(O)=C(/Cl)OCC>>C=CC(O)(CC)C(=O)Cl  -22.3 ± 0.6  46.1 ± 2.1
CC1COCC=C1C(=O)F>>C[C@@H]1COC[C@@H](F)C1=C=O  21.2 ± 0.7  62.9 ± 0.7
CNC1CC(OC)=C1Cl>>CN[C@@H]1CC(=O)[C@@]1(C)Cl  -25.1 ± 0.6  70.4 ± 0.7
C#CC(C)OC(C)(C)N>>CC=C=COC(C)(C)N  -0.5 ± 0.6  66.1 ± 0.6
N=C=C1O[SiH2][C@@]2(Cl)C[C@@H]12>>N=C1CC2(Cl)C=C1O[SiH2]2  41.4 ± 2.1  83.1 ± 2.1
CC(C)=C1BC1>>C=C1BC1(C)C  7.8 ± 0.4  19.1 ± 0.4
C=C(C)[Si]1(C)CC1>>CC1=[Si](C)CCC1  -1.4 ± 0.5  58.0 ± 0.5
CCN(C)C#CN=S>>CCN(C)C(=S)C#N  -59.9 ± 0.6  46.9 ± 0.6
ClC/C=C/Br>>C=CC(Cl)Br  1.5 ± 0.3  52.0 ± 0.3